Calculated barriers for different R in [R]C[SiH3] (loss of hydrogen) (gas phase, no zero-point energy; products apart; closed-shell steps only; lowest routes found)

R = tert-butyl: CC(C)(C)C[SiH3] → CC(C)(C)C=[SiH2].[H][H]

| R | barrier (kJ/mol) | reaction energy (kJ/mol) |
|---|---|---|
| methoxycarbonyl | 331 ± 2 | 216 ± 2 |
| amino | 342 ± 1 | 209 ± 1 |
| silyl | 360 ± 1 | 218 ± 1 |
| trimethylsilyl | 365 ± 2 | 219 ± 2 |
| methylthio | 368 ± 1 | 222 ± 1 |
| mercapto | 373 ± 1 | 226 ± 1 |
| isopropenyl | 374 ± 2 | 212 ± 1 |
| difluoromethyl | 374 ± 2 | 233 ± 1 |
| trifluoromethoxy | 379 ± 2 | 240 ± 2 |
| fluoromethyl | 384 ± 1 | 233 ± 1 |
| chloromethyl | 384 ± 1 | 231 ± 1 |
| methoxymethyl | 393 ± 1 | 236 ± 1 |
| H | 396 ± 1 | 239 ± 1 |
| tert-butyl | 398 ± 2 | 226 ± 2 |
| ethyl | 399 ± 1 | 230 ± 1 |
| methyl | 400 ± 1 | 230 ± 1 |